Lowest calculated barriers found (gas phase, electronic energies; products apart; closed-shell steps only; from a machine-learned potential)

CC(C)NOC1(C)CO1
1. CC(C)NOC(C)C=O; activation energy 47.6 ± 0.6 kcal/mol   energy change -13.9 ± 0.6 kcal/mol
2. CC(=O)OCNC(C)C; activation energy 51.9 ± 2.1 kcal/mol   energy change -66.1 ± 0.6 kcal/mol
3. C=C(CO)ONC(C)C; activation energy 54.2 ± 0.6 kcal/mol   energy change -5.0 ± 0.6 kcal/mol
4. CC(C)=N.CC1(O)CO1; activation energy 64.6 ± 0.6 kcal/mol   energy change -24.4 ± 0.6 kcal/mol
5. CC(=O)CONC(C)C; activation energy 66.6 ± 2.1 kcal/mol   energy change -17.8 ± 0.6 kcal/mol
6. [CH2-]/[O+]=C(/C)ONC(C)C; activation energy 67.6 ± 0.6 kcal/mol   energy change 48.4 ± 0.6 kcal/mol
7. C=C1CO1.CC(C)NO; activation energy 80.7 ± 0.6 kcal/mol   energy change 32.8 ± 0.6 kcal/mol